Calculated reactions and barriers (gas phase, no zero-point energy; reactants and products apart; closed-shell steps only)

reactant: CO[C@H]1[C@@]2(C)[C:1]1=C(Br)[O:2][CH2:3]2
product: CO[C@H]1[C@@]2(C)[C@:1]1(C(Br)=[O:2])[CH2:3]2
bonds: broken O2-C3; formed C1-C3
barrier: 18.6 ± 0.7 kcal/mol
reaction energy: -33.0 ± 0.7 kcal/mol

reactant: CO[C@@H]1[C:1]2=C(Br)OC[C@@:2]12[CH3:3]
product: COC1[CH:1]=C(Br)OC[C:2]1=[CH2:3]
bonds: broken C1-C2, C3-H4; formed C1-H4
barrier: 44.0 ± 0.8 kcal/mol
reaction energy: -42.8 ± 0.7 kcal/mol

reactant: CO[C@@H:1]1[C:2]2=C(Br)OC[C@@:3]12C
product: CO[C:1]1=[C:3](C)COC(Br)=[CH:2]1
bonds: broken C1-H4, C2-C3; formed C2-H4
barrier: 50.4 ± 0.7 kcal/mol
reaction energy: -48.0 ± 0.7 kcal/mol

reactant: CO[C@@H:1]1[C:2]2=C(Br)OC[C@@:3]12C
product: CO[C:1]1=[C:2]=C(Br)OC[CH:3]1C
bonds: broken C1-H4, C2-C3; formed C3-H4
barrier: 53.6 ± 0.7 kcal/mol
reaction energy: -16.8 ± 0.7 kcal/mol

reactant: [SiH3]CC(/N=C\[CH:2]1C[CH2:3]1)=[O:1]
product: [SiH3]CC1=NC=[CH:2]C[CH2:3][O:1]1
bonds: broken C2-C3; formed O1-C3
barrier: 54.5 ± 0.7 kcal/mol
reaction energy: -4.6 ± 0.6 kcal/mol

reactant: O[CH:4]=[CH2:3].c1c[cH:2]cc[cH:1]1
product: O[C@H:4]1[C@@H:2]2C=C[C@@H:1](C=C2)[CH2:3]1
bonds: formed C1-C3, C2-C4
barrier: 40.2 ± 0.4 kcal/mol
reaction energy: 4.8 ± 0.4 kcal/mol

reactant: C(=[CH2:3])[OH:4].c1cc[cH:2][cH:1]c1
product: C1=C[CH:1]([CH2:3]C=[O:4])[CH2:2]C=C1
bonds: broken O4-H5; formed C1-C3, C2-H5
barrier: 47.0 ± 0.4 kcal/mol
reaction energy: 3.7 ± 0.4 kcal/mol

reactant: C=[CH:3]O.c1c[cH:2]cc[cH:1]1
product: C=[C:3](O)[CH:2]1C=C[CH2:1]C=C1
bonds: broken C3-H4; formed C1-H4, C2-C3
barrier: 62.9 ± 0.4 kcal/mol
reaction energy: 8.4 ± 0.4 kcal/mol

reactant: CC(C)(C[S:2][CH3:1])[C:3]#[N:4]
product: CC1(C)C[S+:2]([CH2-:1])[C:3]1=[NH:4]
bonds: broken C1-H5; formed S2-C3, N4-H5
barrier: 71.4 ± 0.6 kcal/mol
reaction energy: 58.8 ± 0.6 kcal/mol

reactant: C[S:1][CH2:2][C:3](C)(C)[C:4]#N
product: C[C:3](C)=[CH2:2].C[S:1][C:4]#N
bonds: broken S1-C2, C3-C4; formed S1-C4
barrier: 81.6 ± 0.6 kcal/mol
reaction energy: 26.1 ± 0.6 kcal/mol

reactant: CC(C)(C[S:2][CH3:1])[C:3]#[N:4]
product: CC1(C)C[S:2]/[C:3]1=[N:4]\[CH3:1]
bonds: broken C1-S2; formed C1-N4, S2-C3
barrier: 89.6 ± 2.1 kcal/mol
reaction energy: 9.1 ± 0.6 kcal/mol

reactant: C[C:4](C)([CH2:3][S:2][CH3:1])[C:5]#N
product: C[C:4](C)=[CH2:3].N#[CH:5].[CH2:1]=[S:2]
bonds: broken C1-H6, S2-C3, C4-C5; formed C5-H6
barrier: 91.0 ± 0.6 kcal/mol
reaction energy: 55.0 ± 0.6 kcal/mol